Lowest calculated barriers found (gas phase, no zero-point energy; products apart; ±3 kJ/mol)

{"reactant": "CC[C@H](C)[Si@@H](CC=S)OC", "reactions_kj_mol": [{"product": "CC[C@H](C)[Si@@H](/C=C\\S)OC", "reaction_energy": 7, "barrier": 225, "type": "[1,3] hydrogen shift"}, {"product": "CCCC.CO[SiH]1C=CS1", "reaction_energy": 22, "barrier": 299}, {"product": "C.CCC(C)[Si](=O)CC=S", "reaction_energy": 67, "barrier": 378, "type": "loss of methane"}]}